Substitution at oxygen: 5 computed examples (gas phase, electronic energies; reactants and products apart; closed-shell steps only; from a machine-learned potential)

reaction energy, barrier in eV
O=C1C=CC(=O)C=C1.O=[N+]([O-])O>>O=C1C=CC(=[O+][O-])C=C1.O=NO  2.54 ± 0.04  3.29 ± 0.04
C#[N+][O-].NC1=CC(=O)C=CC1=O>>C#N.O=C1C=CC(=O)C([NH2+][O-])=C1  0.82 ± 0.04  2.42 ± 0.04
C#[N+][O-].NCC1=CC(=O)C=CC1=O>>C#N.O=C1C=CC(=O)C(C[NH2+][O-])=C1  0.13 ± 0.04  2.27 ± 0.04
CP(C)C.O=C1C=CC(=O)C([N+](=O)[O-])=C1>>CP(C)(C)=O.O=NC1=CC(=O)C=CC1=O  -1.90 ± 0.10  0.97 ± 0.10
C=[N+](C)[O-].O=C1C=CC(=O)C(S)=C1>>C=NC.O=[SH]C1=CC(=O)C=CC1=O  -0.12 ± 0.04  2.18 ± 0.04